Easiest reactions found, calculated (gas phase, no zero-point energy; reactants and products apart; closed-shell steps only)

**BC(C)(C)CC=C**
* CC1(C)BCCC1, ΔE = -27 ± 1 kcal/mol, barrier 13 ± 1 kcal/mol
* CC1BC(C)(C)C1, ΔE = -2 ± 1 kcal/mol, barrier 14 ± 1 kcal/mol
* CC1(C)BC=CC1.[H][H], ΔE = +2 ± 1 kcal/mol, barrier 22 ± 1 kcal/mol
* BC(=C)C.C=CC, ΔE = +17 ± 1 kcal/mol, barrier 37 ± 1 kcal/mol
**CC1=C([SiH2]N)SC1S**
* C/C(=C\S)C(=S)[SiH2]N, ΔE = -2 ± 1 kcal/mol, barrier 21 ± 1 kcal/mol
* C/C(C=S)=C(/S)[SiH2]N, ΔE = -2 ± 1 kcal/mol, barrier 38 ± 1 kcal/mol
* CC(C=S)C(=S)[SiH2]N, ΔE = +5 ± 1 kcal/mol, barrier 44 ± 1 kcal/mol
**C=C=C/C(=C\CO)CC**
* C=C/C=C(\C=C/O)CC, ΔE = -20 ± 1 kcal/mol, barrier 30 ± 1 kcal/mol
* C=C1C=C(CC)C1CO, ΔE = -7 ± 1 kcal/mol, barrier 38 ± 1 kcal/mol
* C=C/C(=C\C(=C)O)CC, ΔE = -19 ± 1 kcal/mol, barrier 42 ± 1 kcal/mol
* C=C=C=C(C=C)CC.O, ΔE = +16 ± 1 kcal/mol, barrier 64 ± 1 kcal/mol
* C=C1C=C(CC)CC1O, ΔE = -34 ± 1 kcal/mol, barrier 69 ± 1 kcal/mol
**CC1BOCO1.OC(=S)OCS**
* CC1OCOB1SCOC(O)=S.[H][H], ΔE = -7 ± 1 kcal/mol, barrier 33 ± 1 kcal/mol
* CCOCOBOC(=S)OCS, ΔE = -29 ± 1 kcal/mol, barrier 40 ± 1 kcal/mol
**CC#COCl**
* CC(Cl)=C=O, ΔE = -69 ± 1 kcal/mol, barrier 10 ± 2 kcal/mol
**O=C1CN=C=C(F)C1**
* N#CC1(F)CC(=O)C1, ΔE = -42 ± 1 kcal/mol, barrier 27 ± 2 kcal/mol
* [C-]#[N+]CC(=O)/C=C/F, ΔE = -23 ± 1 kcal/mol, barrier 60 ± 2 kcal/mol
* OC1=CC(F)=C=NC1, ΔE = +11 ± 1 kcal/mol, barrier 68 ± 1 kcal/mol
**N[C@H]1[C@@H]2CCC[C@]12N**
* NCC1(N)C=CCC1, ΔE = -10 ± 1 kcal/mol, barrier 62 ± 1 kcal/mol
* N[C@]12CCC[C-]1[C@@H]2[NH3+], ΔE = +60 ± 1 kcal/mol, barrier 65 ± 1 kcal/mol
* N=CC1(N)CCCC1, ΔE = -15 ± 1 kcal/mol, barrier 73 ± 1 kcal/mol
* N=C1CCCCC1N, ΔE = -22 ± 1 kcal/mol, barrier 79 ± 1 kcal/mol
**C[C@H](C(=O)[SiH3])[C@@H](N)S**
* C/C=C(\O)[SiH3].NC=S, ΔE = +12 ± 1 kcal/mol, barrier 38 ± 1 kcal/mol
* C/C=C(\O)[SiH3].N=CS, ΔE = +23 ± 1 kcal/mol, barrier 41 ± 1 kcal/mol
* CC(C=N)C(=O)[SiH3].S, ΔE = +17 ± 1 kcal/mol, barrier 45 ± 1 kcal/mol
* C[C@H]1[C@@H](N)S[C@@]1(O)[SiH3], ΔE = +5 ± 1 kcal/mol, barrier 45 ± 1 kcal/mol
* C[C@@H]1C(=O)[SiH2]N[C@H]1S.[H][H], ΔE = 0 ± 1 kcal/mol, barrier 50 ± 1 kcal/mol
* C[C@@H]1C(=O)[SiH2]S[C@@H]1N.[H][H], ΔE = -5 ± 1 kcal/mol, barrier 52 ± 1 kcal/mol
* C/C(=C(\O)[SiH3])C(N)S, ΔE = +5 ± 1 kcal/mol, barrier 68 ± 1 kcal/mol
**C[C@H]1CN[C@@]1(O)Cl**
* CC1CNC1=O.Cl, ΔE = -5 ± 1 kcal/mol, barrier 10 ± 1 kcal/mol
* CC(CN)C(=O)Cl, ΔE = -19 ± 1 kcal/mol, barrier 37 ± 1 kcal/mol
* CC1CN=C1Cl.O, ΔE = +15 ± 1 kcal/mol, barrier 64 ± 1 kcal/mol
**CO[C@H](CS)C[C@@H](C)Br**
* Br.C=CCC(CS)OC, ΔE = +26 ± 1 kcal/mol, barrier 57 ± 1 kcal/mol
* CC(Br)C/C=C/S.CO, ΔE = +19 ± 1 kcal/mol, barrier 66 ± 1 kcal/mol
* CC(Br)/C=C/CS.CO, ΔE = +19 ± 1 kcal/mol, barrier 67 ± 1 kcal/mol
* CSC[C@@H](O)C[C@@H](C)Br, ΔE = -8 ± 1 kcal/mol, barrier 78 ± 1 kcal/mol
* C=C(CC(C)Br)OC.S, ΔE = +16 ± 1 kcal/mol, barrier 80 ± 2 kcal/mol
* C=S.COCCC(C)Br, ΔE = +29 ± 1 kcal/mol, barrier 81 ± 1 kcal/mol
**CC1=C(N)N=C=C1**
* C/C([C]N)=C/C#N, ΔE = -24 ± 2 kcal/mol, barrier 9 ± 2 kcal/mol
* CC1=C[C]NC1=N, ΔE = -24 ± 2 kcal/mol, barrier 37 ± 2 kcal/mol
* C=C1C=CN=C1N, ΔE = -58 ± 2 kcal/mol, barrier 68 ± 2 kcal/mol
* CC1=C=CN=C1N, ΔE = +1 ± 2 kcal/mol, barrier 68 ± 2 kcal/mol
* CC1=CC=NC1=N, ΔE = -59 ± 2 kcal/mol, barrier 80 ± 2 kcal/mol
**C#C/N=N/CC.C=C1C=C2SC12**
* CCN1C[C@]2(C=C=N1)C=C1S[C@H]12, ΔE = -21 ± 1 kcal/mol, barrier 24 ± 1 kcal/mol